Computed reactions, easiest found (gas phase, electronic energies; ±0.6 kcal/mol)

reactant: CCBC1=C(N)CC1Cl
product: C=C(N)/C(BCC)=C/Cl
barrier: 34.0 kcal/mol
reaction energy: +6.5 kcal/mol

reactant: CCBC1=C(N)CC1Cl
product: CC[BH-](Cl)C1=CCC1=[NH2+]
barrier: 34.5 kcal/mol
reaction energy: -1.4 kcal/mol

reactant: CCBC1=C(N)CC1Cl
product: CCBC(=C=N)C(C)Cl
barrier: 89.5 kcal/mol
reaction energy: 0.0 kcal/mol